Computed reactions, easiest found (electronic energies, gas phase; relative to separate molecules)

From C=C/N=C/N=O.CCSC=O
  C=CN=C=NOC(O)SCC   ΔE = -8.8 ± 0.8 kcal/mol, activation energy 42.7 ± 0.8 kcal/mol
  C=C=N[C@@H](N=O)[C@H](O)SCC   ΔE = 1.5 ± 0.8 kcal/mol, activation energy 50.4 ± 0.8 kcal/mol
  CC(CC/N=C/N=O)SC=O   ΔE = -18.6 ± 2.1 kcal/mol, activation energy 79.2 ± 2.1 kcal/mol